Calculated barriers (gas phase, electronic energies; relative to separate molecules; closed-shell steps only; machine-learned potential)

**C[SiH2]C(C)(N)C(=C=S)C=N**
* C[SiH2]C(C)=N.NC=C=C=S, barrier 42.1 ± 0.7 kcal/mol
* C[Si@H]1[C@@](C=N)(C=S)[C@@]1(C)N, barrier 45.6 ± 2.2 kcal/mol
* C#N.C[SiH2]C(C)(N)C#CS, barrier 48.4 ± 0.7 kcal/mol
* C[Si@H]1NCC(=C=S)[C@@]1(C)N, barrier 66.0 ± 0.7 kcal/mol
**CCB1NC1Cl**
* CC[B-]1(Cl)C=[NH+]1, barrier 19.0 ± 0.4 kcal/mol
* CCB1C=N1.Cl, barrier 37.3 ± 0.4 kcal/mol
* CCBC(=N)Cl, barrier 58.6 ± 0.4 kcal/mol
* ClCNB1CC1, barrier 68.2 ± 0.4 kcal/mol
* CC/B=[NH+]\[CH-]Cl, barrier 68.5 ± 0.4 kcal/mol
**C=NC(C)(F)Cl.CN(S)C=O**
* C/C(F)=N\COC(Cl)N(C)S, barrier 22.0 ± 0.8 kcal/mol
* C/C(Cl)=N/COC(F)N(C)S, barrier 37.3 ± 0.8 kcal/mol
**C=CC(=O)COC(C)=O.[CH2-][S+](C)C**
* C=CC(=O)COC(=C)[O-].C[S+](C)C, barrier 15.6 ± 0.9 kcal/mol
* [CH2-][S+](C)CCCC(=O)COC(C)=O, barrier 75.1 ± 0.9 kcal/mol
**O=CC1C[OH+]1**
* [OH+]=CC1CO1, barrier 3.2 ± 0.2 kcal/mol
* OCC1C=[O+]1, barrier 30.6 ± 0.2 kcal/mol
* [O+]#CCCO, barrier 32.1 ± 0.2 kcal/mol
**C=C(C)C1C[OH+]1**
* C=C(C)/C=[O+]/C, barrier 62.1 ± 0.3 kcal/mol
* C=[O+]CC(=C)C, barrier 62.3 ± 0.3 kcal/mol
* CC1=C[OH+]CC1, barrier 74.8 ± 2.0 kcal/mol